Easiest reactions found, calculated (electronic energies, gas phase; reactants and products apart; ±0.6 kcal/mol)

reaction, barrier, reaction energy (kcal/mol)
CCN=C=O.S>>CCNC(=O)S,33.7,-16.9
O=C=NCC1CC1.S>>O=C(S)NCC1CC1,34.0,-16.6
O=C=NCC1CC1.S>>O/C(S)=N/CC1CC1,38.6,-1.3
O=C=NCC1CC1.S>>O=C=NCCCCS,70.2,-25.7
CC(C)CN=C=O.S>>CC(C)CNC(=O)S,33.6,-17.0
CC(C)CN=C=O.S>>CC(C)C/N=C(/O)S,38.0,-1.8
CC(C)CN=C=O.S>>CC(C)CS.N=C=O,73.4,-2.8
CC(=O)OCN=C=O.S>>CC(=O)OC/N=C(/O)S,40.9,-1.0
CC(=O)OCN=C=O.S>>CC(=O)S.O=C=NCO,46.0,+8.7